Computed reactions, easiest found (electronic energies, gas phase; products apart; ±0.4 kcal/mol)

# C[C@H]1CN[C@@H]1S

| product | barrier (kcal/mol) | reaction energy (kcal/mol) | kind |
|---|---|---|---|
| CC(C=S)CN | 29.6 | -6.7 |  |
| CC1C=NC1.S | 45.7 | +19.4 | loss of hydrogen sulfide |
| CCCNC=S | 66.6 | -20.4 |  |